Computed reactions, easiest found (gas phase, no zero-point energy; products apart; closed-shell steps only)

C1=NC1C1CSC1

| product | barrier (kcal/mol) | reaction energy (kcal/mol) | kind |
|---|---|---|---|
| [C-]#[N+]CC1CSC1 | 42.1 ± 0.5 | -21.2 ± 0.5 |  |
| N#CCC1CSC1 | 45.6 ± 2.1 | -43.9 ± 0.5 |  |
| C#[N+][CH-]C1CSC1 | 54.6 ± 0.5 | 10.8 ± 0.5 | ring opening |
| C=CC1C=N1.C=S | 61.0 ± 2.1 | 28.7 ± 0.5 | retro-[2+2] cycloaddition |
| C1=CN1.C1=CSC1 | 72.5 ± 0.5 | 61.9 ± 0.5 |  |


NN/C(Cl)=C1/CC=NO1

| product | barrier (kcal/mol) | reaction energy (kcal/mol) | kind |
|---|---|---|---|
| Cl.NN=C=C1CC=NO1 | 43.0 ± 0.6 | 25.7 ± 0.6 | loss of hydrogen chloride |
| N=[NH+][C-](Cl)C1CC=NO1 | 76.0 ± 0.6 | 11.8 ± 0.6 | [1,4] hydrogen shift |


C=NC1=CC(C)(Cl)PC1

| product | barrier (kcal/mol) | reaction energy (kcal/mol) | kind |
|---|---|---|---|
| C=Nc1c[pH]c(C)c1.Cl | 32.0 ± 0.6 | 11.4 ± 0.6 | loss of hydrogen chloride |
| C/N=C1/CP2[C@@H]1[C@@]2(C)Cl | 67.1 ± 0.6 | 9.5 ± 0.6 |  |
| C/N=C1/CP[C@@]2(Cl)C[C@@H]12 | 77.3 ± 0.7 | 8.5 ± 0.6 |  |
| C.C=Nc1c[pH]c(Cl)c1 | 77.6 ± 0.6 | 17.4 ± 0.6 | loss of methane |
| C=N[C@]12CP[C@](Cl)(C1)C2 | 78.8 ± 2.1 | 11.9 ± 0.7 |  |


CC(C)=C(O)/C=N/CO

| product | barrier (kcal/mol) | reaction energy (kcal/mol) | kind |
|---|---|---|---|
| C=O.CC(C)=C(O)C=N | 50.6 ± 0.7 | 17.5 ± 0.6 | loss of formaldehyde |
| CC(C)/C(O)=C/N=C\O | 92.4 ± 0.6 | -7.8 ± 0.6 | [1,5] hydrogen shift |